Isomers by computed energy, kJ/mol (electronic energies, gas phase; best shapes found; ±3 kJ/mol)

| isomer | energy |
|---|---|
| C[C@]12CN[C@](C)(F)N1C2 | 0 |
| C=C(C/N=C(/C)F)NC | 18 |
| C=C(F)C/N=C(\C)NC | 34 |
| C=C1CN1C(C)(F)NC | 141 |